Computed reactant, transition state and product (electronic energies, gas phase; machine-learned potential, ±0.6 kcal/mol)

C=CC/C(=C\N)CC → CC/C=C(\C=N)CC

21
reactant, positions in Å
C 0.9 -1.1 -2.1
C 1.7 -1.2 -1.0
C 1.4 -0.7 0.4
C 0.1 0.1 0.5
C -1.1 -0.6 0.6
N -1.2 -2.0 0.6
C 0.2 1.6 0.6
C -1.2 2.3 0.7
H 1.3 -1.4 -3.0
H -0.0 -0.6 -2.0
H 2.7 -1.6 -1.1
H 1.4 -1.5 1.1
H 2.2 -0.0 0.7
H -2.0 -0.1 0.7
H -2.1 -2.4 0.3
H -0.5 -2.5 0.0
H 0.7 1.9 -0.3
H 0.8 1.8 1.4
H -1.8 2.1 -0.1
H -1.7 2.0 1.6
H -1.0 3.4 0.7

21
transition state, 62.8 kcal/mol above the reactant
C 0.8 -1.6 -2.1
C 1.7 -1.3 -1.0
C 1.3 -0.5 0.2
C 0.1 0.2 0.5
C -1.1 -0.4 0.2
N -1.3 -1.7 -0.2
C 0.1 1.5 1.2
C -1.2 2.1 1.5
H 1.3 -2.2 -2.9
H 0.0 -0.9 -2.4
H 2.5 -1.9 -0.9
H 2.2 -0.3 0.8
H 2.1 -0.2 -1.1
H -2.0 0.1 0.3
H -2.2 -1.9 -0.7
H -0.5 -2.2 -0.8
H 0.8 2.2 0.6
H 0.7 1.3 2.1
H -1.7 2.4 0.6
H -1.8 1.5 2.1
H -1.0 3.1 2.1

21
product, -3.0 kcal/mol relative to the reactant
C 1.2 -1.2 -2.3
C 1.6 -1.2 -0.8
C 1.2 0.0 -0.1
C 0.1 0.1 0.7
C -0.9 -1.0 1.0
N -1.1 -1.9 0.2
C -0.3 1.4 1.4
C -1.5 2.1 0.8
H 1.6 -2.0 -2.8
H 1.5 -0.3 -2.8
H 1.3 -2.1 -0.3
H 1.8 0.9 -0.2
H 2.7 -1.2 -0.8
H -1.3 -0.9 2.0
H -1.8 -2.6 0.6
H 0.1 -1.2 -2.3
H 0.6 2.1 1.3
H -0.4 1.3 2.5
H -1.4 2.3 -0.3
H -2.4 1.4 0.9
H -1.8 3.0 1.3

Changing bonds at start, saddle and product (Å; atoms numbered as listed): C3–H13 1.09, 1.57, 2.11; N6–H16 1.01, 1.03, 2.87; C1–H16 2.87, 1.99, 1.09; C2–H13 2.12, 1.18, 1.09